Easiest reactions found, calculated (gas phase, electronic energies; reactants and products apart)

CC=C=C(CC)C1CN1C
* C=NC/C=C(\C=C/C)CC, ΔE -24.7 ± 0.7 kcal/mol, Ea = 29.7 ± 0.7 kcal/mol
* CCC#CC(C)C/C=N/C, ΔE -17.8 ± 0.7 kcal/mol, Ea = 56.8 ± 0.7 kcal/mol
* C=C.CCC#CC1CN1C, ΔE +27.6 ± 0.7 kcal/mol, Ea = 59.6 ± 0.7 kcal/mol  (loss of ethylene)
* C=NC(C)C(=C=CC)CC, ΔE -15.7 ± 0.7 kcal/mol, Ea = 68.2 ± 2.1 kcal/mol
* CC#C/C(=C/N(C)C)CC, ΔE -9.2 ± 0.7 kcal/mol, Ea = 72.9 ± 0.7 kcal/mol

C#C[C@@H]1O[C@H]1O.C=C=NN=C=O
* C=C1C=C([C@@H]2O[C@H]2O)C(=O)N=N1, ΔE -64.8 ± 0.8 kcal/mol, Ea = 23.3 ± 0.8 kcal/mol  ([4+2] cycloaddition)